Addition, calculated (electronic energies, gas phase; relative to separate molecules; closed-shell steps only; machine-learned potential, ±0.04 eV)

(reaction energy, barrier; eV)
- C=NCC1CN1.N=CC(O)F → O/C(F)=C/NCNCC1CN1: -0.34, 2.04
- C=C=NCC.CN1CC(O)=N1 → C=C(/N=C\C)N1C(O)CN1C: -0.98, 1.34
- C#CCSCO.ClC#CN1CO1 → OCSC=C=C/C(=C/Cl)N1CO1: -2.43, 1.35
- C/C(O)=N\C#N.C=C(C)C(=N)S → C=C(O)N(C#N)CC(C)C(=N)S: +0.04, 2.03
- C=C(S)N(C)O.ClC1N=CCO1 → CN(O)[C@@H](S)C[C@@H]1COC(Cl)=N1: -1.13, 1.71
- CC#CC(C)F.ONC1CCC1 → C/C=C(/ONC1CCC1)C(C)F: -1.27, 2.36
- C=C(C)ONS.CC1=C(N)C1O → CC(C)(ONS)[C@@]1(C)C(=N)[C@H]1O: -1.22, 1.70
- N=C1C=NC=N1.ON(Cl)CS → N=C1NC=NC1SCN(O)Cl: -1.16, 1.47
- CO[C@@H]1[C@@H]2C[C@@H]21.NCC1=CC1 → CO[C@@H]1[C@@H]2C[C@]12C1(CN)CC1: -2.34, 3.17
- CC/N=N/CF.O=C1CNC1S → CCN(/N=C/F)[C@@]1(O)CN[C@H]1S: -0.67, 1.06
- C=CC(F)(S)Cl.C=CP(F)C=O → C=CP(F)C(=O)CCC(F)(S)Cl: -1.47, 1.93
- CC(=C=S)C#N.COc1no[nH]sn1S → COc1no[nH]sn1SC(=S)C(C)C#N: -1.39, 1.57
- C/N=N/C=O.CSCN1CC1 → C/N=N/C(O)CSCN1CC1: -0.93, 1.86
- CB(O)P.CN/C=C/N=O → CNC(CN=O)PB(C)O: -0.55, 1.98
- C=NCC1CN1.N=CC(O)F → O[C@@H](F)CNC/N=C/[C@@H]1CN1: -0.96, 0.84